[R]CCBr with silane: calculated barriers for 6 substituents R (electronic energies, gas phase; reactants and products apart; closed-shell steps only; lowest routes found; ±0.02 eV)

R = fluoromethyl: FCCCBr.[SiH4] → CCCF.[SiH3]Br

| R | barrier relative to R = H (eV) | reaction energy (eV) |
|---|---|---|
| acetamido | -0.11 | -1.40 |
| H | 0.00 | -1.44 |
| dimethylamino | 0.11 | -1.46 |
| trifluoromethyl | 0.11 | -1.56 |
| fluoromethyl | -0.10 | -1.44 |
| ethynyl | 0.18 | -1.47 |
(R = H: 2.91 eV)